[3,3] sigmatropic shift, calculated (gas phase, no zero-point energy; closed-shell steps only; ±0.6 kcal/mol)

(barrier; kcal/mol)
C=C=C(C=C)OC(=C)S → C=CC#CCCC(=O)S: 25.3
C=C=C(C=C)OC(=C)S → C=C=C=CCCC(=O)S: 34.4
C=COC(C)(CC)C(=C)OC → CC/C(C)=C(\CCC=O)OC: 34.9
C=C(OC)C(C)(N)CN=O → C=NOC/C(OC)=C(/C)N: 35.8
C=CN1SC=NC1C → C/C=N\C1CC=NS1: 62.0
N#CSSC1=NNC1 → S=C=NN1NCC1=S: 35.5